Computed reactions and their energies (gas phase, no zero-point energy; reactants and products apart; closed-shell steps only; machine-learned potential, ±0.5 kcal/mol)

product, reaction energy (kcal/mol)

**COCOCCC#N.O**
COCOCCC(=N)O	-6.6  (addition)
COCOCC/C=N/O	34.9  (addition)

---

**COCOCCC(=O)O.O**
COCOCCC(O)(O)O	-0.3  (addition)
CO.O=C(O)CCOCO	1.9